Computed barriers and reaction energies (gas phase, no zero-point energy; products apart, ions in contact; machine-learned potential)

CC(C)=N[S:1][S:2]N>>CC(C)=N[S-:1].[NH2+]=[S:2]
broken S1–S2
barrier 45.9 ± 2.1 kcal/mol   ΔE 44.8 ± 2.1 kcal/mol

C[C:1](C)=[N:2]SS[NH2:3]>>C[C:1]1(C)[NH:2]SS[NH:3]1
broken N3–H4; formed C1–N3, N2–H4
barrier 56.8 ± 0.5 kcal/mol   ΔE -3.1 ± 0.5 kcal/mol

CC([CH3:1])=[N:2]SSN>>CC(=[CH2:1])[NH:2]SSN
broken C1–H3; formed N2–H3
barrier 65.0 ± 0.5 kcal/mol   ΔE 5.0 ± 0.5 kcal/mol


CC[C:1](CC)([SH:2])[SH:3]>>CC[C:1](CC)=[S:3].[SH2:2]
broken C1–S2, S3–H4; formed S2–H4
barrier 45.3 ± 0.5 kcal/mol   ΔE 15.3 ± 0.5 kcal/mol

CC[C:1](S)([SH:2])[CH2:3]C>>CC/[C:1](S)=[CH:3]\C.[SH2:2]
broken C1–S2, C3–H4; formed S2–H4
barrier 59.6 ± 0.5 kcal/mol   ΔE 18.2 ± 0.5 kcal/mol

CC[C:1](S)([SH:2])[CH2:3]C>>CC[C:1](S)=[S:2].C[CH3:3]
broken C1–C3, S2–H4; formed C3–H4
barrier 76.0 ± 0.5 kcal/mol   ΔE 12.5 ± 0.5 kcal/mol

CC[C:1](S)([SH:2])[CH2:3]C>>CC[C@H:1](S)[C@H:3](C)[SH:2]
broken C1–S2, C3–H4; formed C1–H4, S2–C3
barrier 84.6 ± 0.5 kcal/mol   ΔE -1.6 ± 0.5 kcal/mol